Substitution at carbon, calculated (electronic energies, gas phase; relative to the pair in contact; products in contact; closed-shell steps only)

barrier, reaction energy in eV
COC(=O)OCOC(F)(F)F.[Br-]>>COC(=O)OCBr.[O-]C(F)(F)F  0.84 ± 0.04  0.19 ± 0.04
C#CCOC(=O)OC.C=C[O-]>>C#CCOC(=O)[O-].C=COC  2.43 ± 0.02  -0.85 ± 0.02
COC(=O)OCCO.[Br-]>>COC(=O)[O-].OCCBr  2.49 ± 0.03  0.21 ± 0.03
COC(=O)OCc1cccs1.[Br-]>>CBr.O=C([O-])OCc1cccs1  2.75 ± 0.04  0.39 ± 0.04
COC(=O)OCCF.[Br-]>>CBr.O=C([O-])OCCF  2.78 ± 0.03  0.43 ± 0.03
C=[O+]C.COC(=O)OCOC(C)=O>>C=O.CC(=O)OCOC(=O)[O+](C)C  2.79 ± 0.02  0.85 ± 0.02